Isomers by computed energy, kcal/mol (gas phase, no zero-point energy; best shapes found)

| isomer | energy |
|---|---|
| ClC1CSC1 | 0.0 |
| ClC1CCS1 | 1.8 ± 0.4 |
| Cl[S+]1[CH-]CC1 | 31.9 ± 0.4 |

| isomer | energy |
|---|---|
| C=C=C[SiH](O)O | 0.0 |
| O=[SiH]/C=C/CO | 48.5 ± 0.4 |
| OCC1=C[SiH]1O | 49.3 ± 0.4 |
| C=C1[C@H](O)[Si@H]1O | 63.0 ± 0.4 |
| O[Si@H]1C[C@@]12CO2 | 70.4 ± 0.4 |
| O[Si@H]1C[C@]12CO2 | 70.5 ± 0.4 |

| isomer | energy |
|---|---|
| C=NC(=O)/C=C\C1CCCO1 | 0.0 |
| C=N/C(O)=C/C=C1/CCCO1 | 0.1 ± 0.8 |
| C=N/C(O)=C\C=C1/CCCO1 | 3.9 ± 0.8 |
| C=N[C@]1(O)C=C[C@@]12CCCO2 | 19.1 ± 0.8 |

| isomer | energy |
|---|---|
| C=C(CC)CCBr | 0.0 |
| CCC1(CBr)CC1 | 4.6 ± 0.5 |
| CC1(CCBr)CC1 | 5.6 ± 0.5 |

| isomer | energy |
|---|---|
| N#Cc1ccc(CO[SiH3])cc1 | 0.0 |
| N#CC1=CC2[SiH2]OCC2=CC1 | 9.7 ± 0.8 |
| N#CC1=CCC2=CC1[SiH2]OC2 | 45.3 ± 0.8 |

| isomer | energy |
|---|---|
| N=CC#CC#CC#[N+][O-] | 0.0 |
| O=NC#CC=C=C1C=N1 | 54.7 ± 2.1 |
| O=NC#CC#CC1=CN1 | 72.6 ± 2.1 |